Easiest reactions found, calculated (gas phase, electronic energies; relative to separate molecules; products apart, ions in contact; closed-shell steps only; machine-learned potential)

From CC1=CCN(O)C1
* CC1=CCN=C1.O, barrier 2.36 ± 0.02 eV   ΔE = -1.41 ± 0.02 eV
* CC1=CC=NC1.O, barrier 2.41 ± 0.02 eV   ΔE = -1.42 ± 0.02 eV
* CC(C)=CCN=O, barrier 4.45 ± 0.02 eV   ΔE = 0.61 ± 0.02 eV

* * *

From C[C@H]1SC(=N)N(C#CS)[C@@H]1F
* C[C@@H](SC#N)[C@@H](F)N=C=CS, barrier 1.75 ± 0.03 eV   ΔE = 0.07 ± 0.03 eV

* * *

From CCC1=CNSC(C)=C1O
* CC/C(C=N)=C(\O)C(C)=S, barrier 1.04 ± 0.03 eV   ΔE = -0.20 ± 0.03 eV
* CCC1=C(O)C(C)SN=C1, barrier 1.84 ± 0.03 eV   ΔE = -0.50 ± 0.03 eV

* * *

From C=C/C(C)=C\C(N)N
* C/C=C(/C)C=C(N)N, barrier 1.54 ± 0.02 eV   ΔE = -0.42 ± 0.02 eV
* CC1=CC[NH2+]C(N)[CH-]1, barrier 1.58 ± 0.02 eV   ΔE = 1.40 ± 0.02 eV
* CC1=CCC1C(N)N, barrier 2.11 ± 0.03 eV   ΔE = 0.28 ± 0.02 eV
* C=C/C(C)=C\C=N.N, barrier 2.56 ± 0.02 eV   ΔE = 0.37 ± 0.02 eV
* C=C=C(C)/C=C\N.N, barrier 2.73 ± 0.02 eV   ΔE = 0.96 ± 0.02 eV
* C=C/C(C)=[C-]\C(N)[NH3+], barrier 3.04 ± 0.02 eV   ΔE = 2.77 ± 0.02 eV
* C=CC(=C)/C=C/N.N, barrier 3.20 ± 0.03 eV   ΔE = 0.57 ± 0.02 eV

* * *

From C=CC[C@H](S)[C@@](C)(CC)SC
* CC[C@@](C)(SC)[C@@H]1C[C@@H](C)S1, barrier 2.48 ± 0.09 eV   ΔE = -0.32 ± 0.03 eV
* C=CCC=S.CCC(C)SC, barrier 3.24 ± 0.03 eV   ΔE = 0.94 ± 0.03 eV
* C=CC.CCC(C)(C=S)SC, barrier 3.48 ± 0.03 eV   ΔE = 0.73 ± 0.03 eV
* CC[C@]1(SC)CCCC[C@@H]1S, barrier 4.65 ± 0.03 eV   ΔE = -0.95 ± 0.03 eV
* C=CC/C(S)=C(/C)SC.CC, barrier 4.76 ± 0.03 eV   ΔE = 0.71 ± 0.03 eV

* * *

From C=C(Cl)CO.OC1=C(Br)CO1
* C[C@](Cl)(CO)[C@]1(Br)COC1=O, barrier 0.86 ± 0.03 eV   ΔE = -2.64 ± 0.03 eV
* O=C1OC[C@]1(Br)C[C@H](Cl)CO, barrier 0.93 ± 0.03 eV   ΔE = -2.68 ± 0.03 eV
* O/C=C(\Cl)C[C@]1(Br)CO[C@H]1O, barrier 1.53 ± 0.03 eV   ΔE = -1.78 ± 0.03 eV

* * *

From B1CC1.CCC1=C(C)NO1
* CC/C(=[O+]/[BH-]1CC1)C(C)=N, barrier 0.66 ± 0.03 eV   ΔE = -3.45 ± 0.03 eV

* * *

From C[C@]1(S)ONC[C@@]1(N)O
* CC(=S)C(N)(O)CNO, barrier 1.49 ± 0.03 eV   ΔE = 0.25 ± 0.03 eV

* * *

From C/C=C1/N(C)C1(C)S[SiH2]CC
* C/C=C(\C(C)=S)N(C)[SiH2]CC, barrier 0.79 ± 0.03 eV   ΔE = -0.82 ± 0.03 eV
* C/C=C([N-]C)\C(C)=[S+]\[SiH2]CC, barrier 1.67 ± 0.09 eV   ΔE = 1.30 ± 0.09 eV
* CC1[SiH2]SC2(C)[C-](C1C)[NH+]2C, barrier 2.84 ± 0.03 eV   ΔE = 1.07 ± 0.03 eV

* * *

From C=[N+](CCCl)COC
* C=O.C=[N+](C)CCCl, barrier 1.62 ± 0.02 eV   ΔE = -0.02 ± 0.02 eV

* * *

From C=CCC(=N)N.CN1C=C1CO
* C/N=C(\CO)[C@H]1C[C@H]1CC(=N)N, barrier 0.87 ± 0.04 eV   ΔE = -3.12 ± 0.04 eV
* CN1C=C1COCCCC(=N)N, barrier 2.50 ± 0.04 eV   ΔE = -0.59 ± 0.04 eV

* * *

From CCOC1(N)NC=C1N1CO1
* CCOC(=N)/C(C=N)=N\CO, barrier 0.52 ± 0.09 eV   ΔE = -3.12 ± 0.03 eV